Isomers by computed energy, kcal/mol (electronic energies, gas phase; best shapes found; ±0.6 kcal/mol)

CC(=O)NNC(N)=O < CC1(O)NNC(=O)N1 < C/C(O)=[NH+]/N=C(/N)[O-] < CC(=O)NNC(=N)O < C/C([O-])=N/[NH+]=C(/N)O < C=C(O)NNC(N)=O < C=C1NNC(N)(O)O1
0.0, 8.2, 13.2, 14.2, 19.7, 24.3, 36.0

CPCC(=S)/C(O)=[NH+]/[S-] < CPCC(=S)/C(O)=N/S < CP/C=C(S)/C(O)=N/S < CPCC1(S)C(=O)N1S
0.0, 0.4, 6.4, 32.0